Calculated start, saddle point and product (electronic energies, gas phase; ±3 kJ/mol)

C/C=N\C(C=S)=N\CNO → C=C/N=C(/C=S)NCNO ([1,5] hydrogen shift)

Reactant (Å):
C 0.08 -2.09 -1.11
C -0.47 -1.16 -2.15
N -0.73 0.07 -1.99
C -0.46 0.68 -0.75
C -1.65 0.99 0.07
S -3.04 0.16 0.03
N 0.75 0.97 -0.46
C 1.02 1.66 0.79
N 0.57 0.92 1.95
O 1.50 -0.15 2.17
H -0.41 -1.92 -0.16
H -0.06 -3.13 -1.41
H 1.15 -1.91 -0.98
H -0.66 -1.56 -3.14
H -1.55 1.83 0.76
H 0.52 2.64 0.82
H 2.10 1.83 0.83
H 0.70 1.51 2.77
H 0.94 -0.93 2.13

Transition state (Å), 120 kJ/mol above it:
C 1.06 -1.40 -1.78
C -0.35 -1.35 -1.94
N -1.16 -0.38 -1.57
C -0.71 0.49 -0.63
C -1.73 1.42 -0.07
S -3.26 1.52 -0.55
N 0.54 0.50 -0.20
C 0.87 1.04 1.10
N 0.02 0.52 2.16
O 0.44 -0.83 2.41
H 1.05 -0.69 -0.66
H 1.53 -2.36 -1.96
H 1.63 -0.56 -2.19
H -0.87 -2.25 -2.29
H -1.35 2.11 0.68
H 0.77 2.13 1.11
H 1.92 0.79 1.28
H 0.26 1.01 3.02
H -0.37 -1.33 2.26

Product (Å), at -11 kJ/mol:
C 1.02 -1.46 -2.30
C -0.24 -1.44 -1.84
N -0.99 -0.31 -1.52
C -0.58 0.55 -0.66
C -1.42 1.75 -0.41
S -3.03 1.78 -0.48
N 0.63 0.52 0.01
C 0.71 0.96 1.38
N -0.22 0.25 2.24
O 0.31 -1.07 2.42
H 1.14 -0.34 -0.16
H 1.46 -2.40 -2.60
H 1.59 -0.55 -2.44
H -0.81 -2.36 -1.77
H -0.87 2.65 -0.17
H 0.44 2.01 1.46
H 1.74 0.83 1.70
H -0.18 0.66 3.17
H -0.41 -1.64 2.14

Changing bonds at start, saddle and product (Å; atoms numbered as listed): C1–H11 1.09, 1.33, 2.42; N7–H11 3.13, 1.37, 1.01